Isomers by computed energy, eV (electronic energies, gas phase; best shapes found; ±0.03 eV)

CCC1(CCl)C=C(N)CC1  0.00
CCC(C=C=N)(CC)CCl  1.10
CCC(C)(CCl)CC#CN  1.48
CCCC(Cl)(C#CN)CC  1.52
CCC1(CC)/C(=C\N)C1Cl  1.58
CCC(C#CN)(CC)CCl  1.63